Easiest reactions found, calculated (gas phase, electronic energies; products apart; machine-learned potential)

Reactions of CC[C@]1(C)C[C@@H](C)C1=O
  C=C(C)CC.CC=C=O   Ea = 51.7 ± 0.4 kcal/mol, ΔE 27.9 ± 0.4 kcal/mol
  C=CC.CCC(C)=C=O   Ea = 53.1 ± 0.4 kcal/mol, ΔE 29.9 ± 0.4 kcal/mol
  C=C.CC1=C(O)C(C)C1   Ea = 64.8 ± 0.4 kcal/mol, ΔE 41.5 ± 0.4 kcal/mol
  CCC[C@]1(C)C(=O)[C@H]1C   Ea = 93.0 ± 0.4 kcal/mol, ΔE 23.0 ± 0.4 kcal/mol
  C=C(CC)C(=O)C(C)C   Ea = 94.5 ± 0.4 kcal/mol, ΔE -2.1 ± 0.4 kcal/mol
  C.CC1=CC(=O)C(C)C1   Ea = 98.7 ± 2.1 kcal/mol, ΔE -6.2 ± 0.4 kcal/mol

Reactions of CN1O/C(=C\S)C1=O
  C/N=C(\[O-])C(=O)C=[SH+]   Ea = 24.8 ± 2.1 kcal/mol, ΔE 6.8 ± 2.1 kcal/mol

Reactions of CC1=C2OC1C[SiH2]2
  C[C@]12[C]O[C@H]1C[SiH2]2   Ea = 11.1 ± 0.5 kcal/mol, ΔE 3.3 ± 0.5 kcal/mol
  CC1=CC[SiH2]C1=O   Ea = 23.1 ± 0.5 kcal/mol, ΔE -73.4 ± 0.5 kcal/mol